Computed activation energies (gas phase, no zero-point energy; relative to separate molecules; from a machine-learned potential)

Reactions of C=C=C(N)N.SCCCBr
* CC(SCCCBr)=C(N)N, Ea = 47.1 ± 0.7 kcal/mol

---

Reactions of C=C=C(S)C(C)=O
* C=C1S/C1=C(/C)O, Ea = 35.2 ± 0.5 kcal/mol
* C=C=C1SC1(C)O, Ea = 35.6 ± 0.5 kcal/mol
* C=C1C(=S)C1(C)O, Ea = 37.5 ± 0.5 kcal/mol
* C#C/C(S)=C(/C)O, Ea = 47.6 ± 0.5 kcal/mol
* C=CC(=S)C(C)=O, Ea = 53.2 ± 0.5 kcal/mol
* CC(=O)C1=C(C)S1, Ea = 62.3 ± 0.5 kcal/mol
* C=C=O.CC#CS, Ea = 74.3 ± 0.5 kcal/mol

---

Reactions of CC(=C=S)ON(C)CO
* C=NCO.CC(=O)C=S, Ea = 22.4 ± 2.1 kcal/mol